Calculated reaction path (gas phase, electronic energies; ±0.5 kcal/mol)

OC[Cl+]CB(O)O → OC[OH+]B(O)CCl ([1,4] shift of a group)

14
reactant, positions in Å
C -0.2 -1.5 0.1
Cl 0.3 -0.7 -1.5
B 0.3 -0.7 1.3
O 0.5 -1.4 2.4
O 0.3 0.7 1.2
H 0.3 -2.5 0.0
H -1.3 -1.7 0.0
H 0.8 -1.0 3.2
H 0.6 1.2 2.0
C -0.5 1.2 -1.6
O 0.5 2.1 -1.6
H -1.0 1.2 -0.6
H -1.1 1.1 -2.5
H 0.8 2.3 -2.5

14
transition state, 7.2 kcal/mol above the reactant
C -0.5 -1.9 -0.1
Cl -0.7 -1.0 -1.7
B 0.1 -1.0 1.0
O 0.4 -1.6 2.2
O 0.3 0.4 0.8
H 0.1 -2.7 -0.3
H -1.5 -2.2 0.2
H 0.8 -1.1 2.9
H 0.7 0.8 1.5
C -0.2 1.9 -1.3
O 0.6 2.7 -0.9
H -1.1 1.8 -0.7
H -0.1 1.4 -2.2
H 1.4 2.8 -1.5

14
product, 3.1 kcal/mol relative to the reactant
C -0.7 -1.8 -0.3
Cl -1.1 -1.1 -1.9
B 0.1 -0.9 0.7
O 0.5 -1.5 1.8
O 0.4 0.5 0.4
H -0.2 -2.7 -0.5
H -1.7 -2.0 0.1
H 1.0 -1.0 2.5
H 0.8 1.0 1.1
C -0.0 1.6 -0.7
O 0.5 2.7 -0.3
H -1.1 1.6 -0.6
H 0.4 1.1 -1.6
H 1.4 2.9 -0.7

Bond lengths, start to saddle to product (Å; atoms in order): Cl2–C10 2.14, 3.02, 3.09; O5–C10 2.94, 2.65, 1.64


BC(CC)(CO)CCl → B.CC/C(=C/O)CCl

20
reactant, positions in Å
B 0.4 -1.3 1.0
C -0.2 -0.0 0.3
C 0.8 1.0 -0.1
C 1.8 0.6 -1.2
C -0.9 -0.6 -0.9
O -1.8 -1.7 -0.3
C -1.2 0.7 1.2
Cl -0.5 1.3 2.7
H 1.2 -1.9 0.4
H 0.1 -1.6 2.1
H 1.4 1.4 0.8
H 0.3 1.9 -0.5
H 2.6 1.4 -1.4
H 1.3 0.5 -2.2
H 2.3 -0.3 -1.0
H -1.6 0.2 -1.4
H -0.2 -1.0 -1.6
H -2.1 -2.2 -1.1
H -2.0 -0.0 1.5
H -1.7 1.5 0.7

20
transition state, 17.0 kcal/mol above the reactant
B 0.4 -1.4 0.6
C -0.3 0.1 0.3
C 0.7 1.2 -0.1
C 1.5 1.0 -1.3
C -0.8 -0.7 -0.7
O -2.1 -1.1 -0.7
C -1.3 0.5 1.4
Cl -0.4 0.9 2.9
H 1.6 -1.4 0.4
H -0.1 -1.9 1.5
H 1.4 1.3 0.8
H 0.2 2.2 -0.1
H 2.3 1.8 -1.4
H 0.9 1.0 -2.2
H 2.0 0.0 -1.3
H -0.3 -0.7 -1.7
H -0.0 -2.2 -0.4
H -2.2 -1.9 -1.3
H -2.0 -0.3 1.6
H -1.8 1.4 1.1

20
product, 14.3 kcal/mol relative to the reactant
B 0.4 -1.6 0.5
C -0.4 0.2 0.2
C 0.7 1.2 -0.1
C 1.5 1.0 -1.4
C -0.8 -0.6 -0.8
O -2.1 -1.2 -0.7
C -1.3 0.6 1.3
Cl -0.4 0.9 2.8
H 1.5 -1.2 0.5
H -0.2 -1.8 1.5
H 1.4 1.2 0.8
H 0.3 2.2 -0.1
H 2.3 1.7 -1.4
H 0.9 1.1 -2.2
H 1.9 0.0 -1.4
H -0.3 -0.7 -1.7
H 0.2 -2.4 -0.3
H -2.1 -2.0 -1.1
H -2.0 -0.3 1.6
H -1.9 1.5 1.1

Bond lengths, start to saddle to product (Å; atoms in order): B1–C2 1.58, 1.71, 2.01; C5–H17 1.09, 1.64, 2.14; B1–H17 2.72, 1.25, 1.21